Easiest reactions found, calculated (electronic energies, gas phase; reactants and products apart; closed-shell steps only; machine-learned potential)

C=C1CCN(C#CON)O1
  NOC#CN1CCC(=O)C1   Ea = 75 ± 9 kJ/mol, reaction energy -198 ± 3 kJ/mol
  C=C1CCN(C#C[NH2+][O-])O1   Ea = 270 ± 9 kJ/mol, reaction energy +104 ± 3 kJ/mol

FC(F)(F)c1ccc([C@H]2C=C[C@@H](F)C=C2)cc1
  FC1=C[C@@H]2[C@H](C1)[C@@H]2c1ccc(C(F)(F)F)cc1   Ea = 298 ± 5 kJ/mol, reaction energy +46 ± 5 kJ/mol

C/C=C(/C)SCS
  C=S.CCC(C)=S   Ea = 131 ± 2 kJ/mol, reaction energy +93 ± 2 kJ/mol
  C/C=C(/C)S.C=S   Ea = 188 ± 2 kJ/mol, reaction energy +102 ± 2 kJ/mol
  C[C@@H]1SCS[C@@H]1C   Ea = 233 ± 2 kJ/mol, reaction energy -74 ± 2 kJ/mol

CC[C@H]1C=C[C@@H](B(O)O)C=C1
  CC[C@@H]1[C@@H]2C=C(B(O)O)C[C@@H]21   Ea = 248 ± 3 kJ/mol, reaction energy +34 ± 3 kJ/mol
  C=C.OB(O)C1C=CC=CC1   Ea = 259 ± 3 kJ/mol, reaction energy +105 ± 3 kJ/mol
  CCC1=C[C@@H]2[C@H](C1)[C@@H]2B(O)O   Ea = 272 ± 3 kJ/mol, reaction energy +29 ± 3 kJ/mol

FC1C=CCC=C1
  F.c1ccccc1   Ea = 203 ± 2 kJ/mol, reaction energy -93 ± 2 kJ/mol
  Fc1ccccc1.[H][H]   Ea = 215 ± 2 kJ/mol, reaction energy +1 ± 2 kJ/mol
  F[C@@H]1[C@@H]2C=CC[C@H]12   Ea = 228 ± 2 kJ/mol, reaction energy +64 ± 2 kJ/mol
  FC1C=CC=CC1   Ea = 245 ± 2 kJ/mol, reaction energy -4 ± 2 kJ/mol
  FC1=C[C@@H]2C[C@@H]2C1   Ea = 297 ± 2 kJ/mol, reaction energy +50 ± 2 kJ/mol
  F[C@@H]1[C@@H]2[C@H]3C[C@H]3[C@H]12   Ea = 329 ± 9 kJ/mol, reaction energy +175 ± 2 kJ/mol
  FC1=CCCC=C1   Ea = 494 ± 9 kJ/mol, reaction energy -1 ± 2 kJ/mol

CN/C=C/C=N.S=NC1NO1
  C/N=C\[C@@H](C=N)N(S)[C@@H]1NO1   Ea = 140 ± 9 kJ/mol, reaction energy -91 ± 9 kJ/mol